Computed reactions and their energies (gas phase, electronic energies; machine-learned potential)

Start: CN1O/C(=C/S)C1=O

| product | reaction energy (kJ/mol) | kind |
|---|---|---|
| CN1OC(C=S)=C1O | +66 ± 2 | [1,5] hydrogen shift |
| C/N=C(\[O-])C(=O)C=[SH+] | +22 ± 9 | ring opening |